Isomers by computed energy, kcal/mol (gas phase, electronic energies; best shapes found; ±0.6 kcal/mol)

isomer,energy
C=C/C(S)=C(\F)CC=O,0.0
C=CC(=S)C1(F)CCO1,10.0
C=CC(=S)/C(F)=C\CO,11.0
C=C=C(S)C1(F)CCO1,25.0
C=C[C@@]1(S)[C@@H]2CO[C@@]21F,35.1

---

isomer,energy
C/C=C(\CP)C(C)N,0.0
C=C[C@@H](CP)[C@H](C)N,3.7
CC[C@@]1(CP)N[C@@H]1C,11.1

---

isomer,energy
CC1(CN)CCOC1,0.0
CC/C=C(\CN)CO,7.7
NCC1(CO)CCC1,12.8

---

isomer,energy
C=CC[SiH](F)CCBr,0.0
F/C=C\C[SiH2]CCBr,52.2
C=CC(F)[SiH2]CCBr,57.5
C=C[C@@H](F)[SiH2][C@H](C)Br,57.8

---

isomer,energy
CN/C(C=C=O)=C(\F)C#N,0.0
C/N=C1\C(=C=O)C(=N)C1F,15.6
CNC(=C=C=O)C(F)=C=N,29.7

---

isomer,energy
C/C(CO)=N/CN,0.0
C=C(CO)NCN,1.5
C=C(N)COCN,3.3
C=C(CO)[N-]C[NH3+],46.1

---

isomer,energy
C=NOCC(C)=C=O,0.0
C=C(C)C1=[N+]([O-])CO1,16.7
CC1=C2OCN2OC1,29.0

---

isomer,energy
CCC1(C)OB(C)CN1C,0.0
C/C=C(/C)N(C)CB(C)O,12.6
C/C=C(\C)OB(C)CNC,20.3
C=C(CC)OB(C)CNC,21.0

---

isomer,energy
C[C@@H]1C[C@@H](O)N(CO)C1,0.0
C/C=C/C(O)N(C)CO,20.2
CC[C@@H]1O[C@@H]1N(C)CO,32.7

---

isomer,energy
O=NOC(O)CC(=O)CS,0.0
O=C(CS)CC(O)[N+](=O)[O-],3.6
O=C(CS)C/C(O)=[N+](/[O-])O,13.5